[1,3] hydrogen shift, calculated barrier and reaction energy (gas phase, electronic energies; closed-shell steps only; ±0.6 kcal/mol)

(barrier, reaction energy; kcal/mol)
NC1=NCSC1N → N=C1NCSC1N: 55.3, 7.5
C=CONSC(=C)S → C=CONSC(C)=S: 48.4, -12.5
CN[SiH2]C1=C(C)CC1=S → CN[SiH2]C1=C(C)C=C1S: 79.6, 37.0
O=C1N[C@]2(F)C[C@@H]2C(Cl)=C1F → OC1=N[C@]2(F)C[C@@H]2C(Cl)=C1F: 45.1, 7.0
C=C1CC(S)=C1C → CC1=CC(S)=C1C: 84.7, 33.3
C[C@H]1CC(=O)[Si@](N)(O)C1 → C[C@H]1C=C(O)[Si@](N)(O)C1: 70.0, 2.0
OC(=S)C1=CONC(=S)N1 → OC(=S)C1=CON=C(S)N1: 39.2, 5.2
CS/N=C/C(C)=O → C=C(O)/C=N/SC: 70.2, 11.9
CC1=C[C@H](S)N[C@@H]1F → CC1=C[C@H]([S-])[NH2+][C@@H]1F: 35.2, 26.9
NCC(=O)N(N)S → N/C=C(/O)N(N)S: 70.3, 21.4